Isomers by computed energy, kcal/mol (gas phase, electronic energies; best shapes found; ±0.6 kcal/mol)

ClC1(Cl)BOCCO1 < Cl[BH-]1OCC[O+]=C1Cl < C=COC(Cl)(Cl)BO < C=COBC(O)(Cl)Cl
0.0, 3.5, 8.2, 9.2

CN1CCOC=N1 < CN/N=C\CC=O < CN/N=C1\CCO1 < C/N=N/C1CCO1
0.0, 5.5, 18.9, 24.3

CC1=CCCN1C1=CC1=S < C/C=C\C(C)=N\C1=CC1=S < C=C1[C@H]2CCN1C1=C[C@@H]1S2
0.0, 17.0, 26.3

O=C=C1[PH]2=NC12F < O=C=CP1N=C1F < O=C1C2C3(F)N=P123
0.0, 9.5, 11.2